Calculated reactions (electronic energies, gas phase; relative to separate molecules; closed-shell steps only)

reactant: C/C=C(/C)[BH:2][CH3:1].S=CCO[C:3]#[N:4]
product: C/C=C(/C)[BH:2]/[N:4]=[C:3](\OCC=S)[CH3:1]
bonds: broken C1–B2; formed C1–C3, B2–N4
reaction energy: -54.9 ± 0.8 kcal/mol
barrier: 24.2 ± 0.8 kcal/mol

reactant: CB/C([CH3:1])=[CH:2]\C.S=CCO[C:3]#[N:4]
product: CBC(=[CH2:1])[CH:2](C)[C:3](OCC=S)=[NH:4]
bonds: broken C1–H5; formed C2–C3, H5–N4
reaction energy: -30.6 ± 0.8 kcal/mol
barrier: 28.2 ± 0.8 kcal/mol

reactant: CB/[C:1](C)=C\[CH3:2].S=CCO[C:3]#[N:4]
product: CB[C:1](C)(C=[CH2:2])[C:3](OCC=S)=[NH:4]
bonds: broken C2–H5; formed C1–C3, H5–N4
reaction energy: -27.7 ± 0.8 kcal/mol
barrier: 28.3 ± 0.9 kcal/mol

* * *

reactant: C[CH:4]=[C:5]1CNC1.NC[C:3]#C[CH2:2][CH3:1]
product: C[CH:4]([C:3](=C=[CH2:2])CN)[C:5]1([CH3:1])CNC1
bonds: broken C1–C2; formed C1–C5, C3–C4
reaction energy: -24.6 ± 0.8 kcal/mol
barrier: 75.6 ± 2.2 kcal/mol